Computed reactions and their energies (gas phase, electronic energies; products apart; machine-learned potential, ±0.5 kcal/mol)

Reactions of OCC1=C=CC(O)CC1

| product | reaction energy (kcal/mol) |
|---|---|
| C=C.O/C=C\C#CCO | 13 |
| C#CC(=C)CO.C=CO | 16 |
| C=C=C(CO)CCC=O | -17 |
| OC1CCC2=C(C1)OC2 | -24 |
| CCC(=C=CC=O)CO | -20 |
| C=O.OC1C=C=CCC1 | 21 |


Reactions of C=C1CCB(C)C1=O

| product | reaction energy (kcal/mol) |
|---|---|
| C=CC(=C)C(=O)BC | 21 |
| CB1C(=O)[C@]2(C)C[C@H]12 | 16 |
| CB1CC[C@]23C[C@]12O3 | 51 |